Calculated reactions (electronic energies, gas phase; closed-shell steps only; from a machine-learned potential)

reaction, barrier (kcal/mol)
CN(C)/C=C(\CO)C1CO1 >> CN(C)/C=C(\CO)CC=O  39.7 ± 0.7
CN(C)/C=C(\CO)C1CO1 >> C=O.CN(C)/C=C/C1CO1  78.4 ± 0.7
C=C1NOCN1C(C)C >> C=CC.CC1=NCON1  47.0 ± 0.6
C=C1NOCN1C(C)C >> C=O.CC(C)/N=C1\CN1  49.0 ± 0.6
C=C1NOCN1C(C)C >> CC1=NOCN1C(C)C  54.8 ± 0.7
C[C@]1(S)O[C@@H](F)C=C1Cl >> CC(=S)/C(Cl)=C\C(O)F  43.9 ± 0.6
C[C@]1(S)O[C@@H](F)C=C1Cl >> C[C@]12O[C@@H](F)C[C@@]1(Cl)S2  58.1 ± 0.6
C[C@]1(S)O[C@@H](F)C=C1Cl >> CC(=O)C(S)(Cl)/C=C\F  61.9 ± 0.7
C[C@]1(S)O[C@@H](F)C=C1Cl >> C=C(S)/C(Cl)=C\C(O)F  67.6 ± 0.6
C[C@]1(S)O[C@@H](F)C=C1Cl >> F[C@H]1C=C(Cl)[C@@H](CS)O1  90.9 ± 2.1